CC#C/C=C/N(C)C with 11 partners: lowest calculated barriers found (gas phase, no zero-point energy; relative to separate molecules; closed-shell steps only; from a machine-learned potential, ±0.7 kcal/mol)

| partner | products | barrier (kcal/mol) | reaction energy (kcal/mol) |
|---|---|---|---|
| phosphaethene | CC1=C=CC(N(C)C)CP1 | 9.0 | -19.5 |
| hydroxyborane | CC#CC(BO)CN(C)C | 14.0 | -26.1 |
| formonitrile oxide | Cc1cnoc1/C=C/N(C)C | 15.1 | -80.0 |
| diazomethane | CC#C[C@@H]1CN=N[C@H]1N(C)C | 18.8 | -29.6 |
| hydrogen sulfide | CC=C=CC(S)N(C)C | 24.9 | -11.4 |
| hydrogen cyanide | CC1=C=CC(N(C)C)N=C1 | 25.7 | 9.3 |
| formic acid | CC1=C=C[C@@H](N(C)C)O[C@H]1O | 31.0 | 21.4 |
| phosphine | CC=C=CC(P)N(C)C | 33.3 | -12.4 |
| imidazole | CC#C[C@@H]1[C@@H](N(C)C)[C@H]2C=N[C@@H]1N2 | 33.6 | 2.0 |
| hydroxylamine | CC#CCC(NO)N(C)C | 47.8 | -15.3 |
| furan | CC#CCC(c1ccoc1)N(C)C | 69.1 | -16.1 |